Calculated reaction path (gas phase, electronic energies; ±0.6 kcal/mol)

C/C=N/CCC(C)(O)CN → C=C(CN)CC/N=C/C.O (loss of water)

Reactant (Å):
C -1.86 -1.95 -2.90
C -1.92 -1.00 -1.76
N -1.55 -1.32 -0.59
C -1.68 -0.32 0.45
C -0.42 -0.23 1.31
C 0.70 0.66 0.77
C 1.17 0.26 -0.61
O 0.23 2.01 0.64
C 1.85 0.64 1.78
N 2.94 1.51 1.35
H -1.21 -1.56 -3.69
H -1.48 -2.91 -2.56
H -2.85 -2.09 -3.34
H -2.29 0.01 -1.97
H -2.50 -0.64 1.10
H -1.94 0.67 0.05
H -0.04 -1.24 1.47
H -0.70 0.16 2.30
H 0.39 0.46 -1.34
H 2.06 0.82 -0.87
H 1.40 -0.81 -0.64
H -0.13 2.29 1.49
H 2.23 -0.38 1.86
H 1.44 0.92 2.76
H 2.58 2.45 1.21
H 3.65 1.57 2.06

Transition state (Å), 67 kcal/mol above it:
C -1.85 -2.27 -2.78
C -1.87 -1.28 -1.67
N -1.43 -1.55 -0.51
C -1.53 -0.50 0.50
C -0.29 -0.42 1.37
C 0.90 0.30 0.80
C 1.18 0.34 -0.58
O 0.07 2.27 0.44
C 1.91 0.76 1.80
N 2.82 1.73 1.23
H -1.25 -1.90 -3.61
H -1.44 -3.22 -2.42
H -2.86 -2.44 -3.16
H -2.27 -0.28 -1.90
H -2.36 -0.78 1.15
H -1.74 0.48 0.06
H 0.05 -1.44 1.59
H -0.55 0.05 2.32
H 0.60 1.44 -0.58
H 2.21 0.54 -0.84
H 0.63 -0.35 -1.21
H -0.50 3.02 0.67
H 2.48 -0.14 2.07
H 1.39 1.09 2.70
H 2.27 2.54 0.98
H 3.51 2.01 1.91

Product (Å), at +10 kcal/mol:
C -1.00 -3.03 -2.51
C -1.45 -1.92 -1.62
N -1.25 -1.93 -0.37
C -1.73 -0.80 0.40
C -0.63 -0.25 1.29
C 0.51 0.44 0.59
C 0.47 0.90 -0.67
O 0.42 3.60 1.18
C 1.74 0.60 1.46
N 2.74 1.48 0.88
H -0.33 -2.65 -3.28
H -0.49 -3.79 -1.93
H -1.86 -3.47 -3.02
H -1.96 -1.07 -2.10
H -2.54 -1.16 1.04
H -2.15 -0.01 -0.24
H -0.22 -1.08 1.87
H -1.06 0.44 2.01
H 0.19 2.86 0.60
H 1.34 1.38 -1.09
H -0.40 0.76 -1.29
H 0.10 4.38 0.73
H 2.17 -0.39 1.59
H 1.40 0.92 2.45
H 2.46 2.44 1.01
H 3.62 1.36 1.37

Bond lengths, start to saddle to product (Å; atoms in order): C6–O8 1.44, 2.17, 3.21; C7–H19 1.09, 1.24, 2.35; O8–H19 2.52, 1.42, 0.96


CCC(F)NC(=O)O → CCC(N)F.O=C=O (loss of carbon dioxide)

Reactant (Å):
C 2.14 -0.48 -0.98
C 0.82 0.28 -0.97
C -0.06 -0.12 0.18
F 0.65 0.10 1.39
N -1.26 0.63 0.21
C -2.33 0.37 1.04
O -3.41 0.87 0.89
O -2.07 -0.50 2.03
H 2.70 -0.28 -0.07
H 1.97 -1.55 -1.06
H 2.75 -0.17 -1.83
H 1.00 1.36 -0.91
H 0.26 0.09 -1.89
H -0.26 -1.19 0.19
H -1.38 1.39 -0.43
H -1.13 -0.53 2.21

Transition state (Å), 40 kcal/mol above it:
C 1.80 -0.40 -1.41
C 0.60 0.34 -0.83
C 0.32 -0.07 0.60
F 1.38 0.31 1.40
N -0.87 0.56 1.14
C -2.21 -0.12 0.72
O -2.59 -0.23 -0.41
O -2.62 -0.45 1.89
H 2.70 -0.20 -0.83
H 1.63 -1.47 -1.42
H 1.98 -0.08 -2.43
H 0.76 1.42 -0.84
H -0.30 0.13 -1.41
H 0.20 -1.15 0.70
H -0.87 1.56 0.96
H -1.50 0.12 2.16

Product (Å), at -9 kcal/mol:
C 1.83 -0.34 -1.38
C 0.65 0.38 -0.74
C 0.46 0.02 0.71
F 1.65 0.34 1.39
N -0.66 0.69 1.28
C -3.14 -0.64 0.39
O -2.90 -0.48 -0.74
O -3.41 -0.83 1.50
H 2.75 -0.10 -0.87
H 1.69 -1.42 -1.34
H 1.93 -0.06 -2.43
H 0.78 1.46 -0.81
H -0.28 0.14 -1.26
H 0.34 -1.06 0.85
H -0.56 1.69 1.17
H -0.75 0.48 2.26

Changing bonds at start, saddle and product (Å; atoms numbered as listed): N5–C6 1.38, 1.56, 2.95; O8–H16 0.96, 1.28, 3.06; N5–H16 2.32, 1.28, 1.01